Easiest reactions found, calculated (electronic energies, gas phase; relative to separate molecules; products apart, ions in contact; closed-shell steps only; machine-learned potential)

CC1=CC(S)C(F)=C1Cl
  CC1=C(Cl)C(F)=C(S)C1   barrier 31.9 ± 0.6 kcal/mol; ΔE = -4.0 ± 0.6 kcal/mol  ([1,5] hydrogen shift)
  CC1=C(Cl)C(F)(S)C=C1   barrier 33.3 ± 0.6 kcal/mol; ΔE = -0.8 ± 0.6 kcal/mol  ([1,5] shift of a group)
  CC1=C(Cl)C(F)=CC1S   barrier 34.4 ± 0.6 kcal/mol; ΔE = -2.3 ± 0.6 kcal/mol  ([1,5] shift of a group)
  CC1=C(Cl)C(F)C(S)=C1   barrier 36.1 ± 0.6 kcal/mol; ΔE = -1.5 ± 0.6 kcal/mol  ([1,5] hydrogen shift)
  CC1=C(Cl)[C@@]2(F)S[C@H]2C1   barrier 40.7 ± 0.7 kcal/mol; ΔE = -2.6 ± 0.6 kcal/mol
  CC1=C(Cl)[C@@H](F)[C@@H]2S[C@H]12   barrier 47.5 ± 0.7 kcal/mol; ΔE = -5.3 ± 0.7 kcal/mol
  C[C@@H]1C(Cl)=C(F)[C@H]2S[C@@H]12   barrier 60.2 ± 0.6 kcal/mol; ΔE = -0.6 ± 0.6 kcal/mol
C=C(O)/N=C\Cl.CC1COO1
  CC([O-])COCC(O)=[N+]=CCl   barrier 20.4 ± 0.8 kcal/mol; ΔE = -21.4 ± 2.1 kcal/mol
  C[C@@H]1OO[C@H]1C/C(O)=N\CCl   barrier 48.1 ± 2.1 kcal/mol; ΔE = -35.1 ± 0.8 kcal/mol  (addition)
C=N[C@@H]1CCOC[C@@H]1C
  C=CCOCC/C=N/C   barrier 55.8 ± 0.6 kcal/mol; ΔE = 21.4 ± 0.6 kcal/mol
  C=N[C@H](CC)[C@@H](C)C=O   barrier 91.4 ± 2.1 kcal/mol; ΔE = 1.1 ± 0.6 kcal/mol
  C=NC(CC=O)C(C)C   barrier 92.7 ± 2.1 kcal/mol; ΔE = 0.9 ± 0.6 kcal/mol
  C=N[C@@H]1C[CH-][OH+]C[C@@H]1C   barrier 97.0 ± 0.6 kcal/mol; ΔE = 83.4 ± 0.6 kcal/mol  ([1,2] hydrogen shift)
C#CCNF.CC1C(N)=C1N
  CC1=C(N)C1(N)/C=C/CNF   barrier 23.4 ± 0.8 kcal/mol; ΔE = -45.6 ± 0.8 kcal/mol  (addition)
  C[C@@H]1C(=N)[C@@]1(N)/C=C/CNF   barrier 31.2 ± 0.8 kcal/mol; ΔE = -50.7 ± 0.8 kcal/mol  (addition)
  C#CC=N.CC1C(N)=C1N.F   barrier 46.0 ± 0.8 kcal/mol; ΔE = -37.0 ± 0.8 kcal/mol  (loss of hydrogen fluoride)
COC(C)CS.S=C1N=C=CO1
  COC(C)C[S-].S=C1[NH+]=C=CO1   barrier 18.3 ± 2.2 kcal/mol; ΔE = -0.1 ± 2.2 kcal/mol  (hydrogen transfer between molecules)
C/C=C(/P)COCC
  C=C(P)CC.CC=O   barrier 48.0 ± 0.6 kcal/mol; ΔE = 3.4 ± 0.6 kcal/mol  (loss of acetaldehyde)
  C=CC(=C)P.CCO   barrier 63.3 ± 0.6 kcal/mol; ΔE = 13.7 ± 0.6 kcal/mol  (loss of ethanol)
CC1(N2[S+]3OC23[O-])OO1
  CC1(N=S)OO1.O=C=O   barrier 34.7 ± 2.1 kcal/mol; ΔE = -7.6 ± 2.1 kcal/mol  (loss of carbon dioxide)
CO/C(=C/CCl)CSC
  C=CC(Cl)(CSC)OC   barrier 38.0 ± 0.6 kcal/mol; ΔE = 2.9 ± 0.6 kcal/mol  ([1,3] shift of a group)
  C=C/C(=C/SC)OC.Cl   barrier 39.0 ± 0.6 kcal/mol; ΔE = 16.7 ± 0.6 kcal/mol  (loss of hydrogen chloride)
  C=C(CCCl)OC.C=S   barrier 42.6 ± 0.6 kcal/mol; ΔE = 24.1 ± 0.6 kcal/mol
CC1CC=C(S)N1
  CC1CC=C([S-])[NH2+]1   barrier 34.2 ± 0.5 kcal/mol; ΔE = 13.7 ± 0.5 kcal/mol  ([1,3] hydrogen shift)
  CC1CCC(=S)N1   barrier 44.9 ± 0.5 kcal/mol; ΔE = -20.3 ± 0.5 kcal/mol  ([1,3] hydrogen shift)
  C=C/C(S)=[NH+]/[CH-]C   barrier 68.1 ± 0.5 kcal/mol; ΔE = 39.0 ± 0.5 kcal/mol  (ring opening)
  C=CCCC(=N)S   barrier 69.3 ± 0.5 kcal/mol; ΔE = 8.9 ± 0.5 kcal/mol
  C[C@@H]1C[C@H]1C(=N)S   barrier 69.7 ± 2.1 kcal/mol; ΔE = 11.0 ± 0.5 kcal/mol  ([1,3] shift of a group)
  C=CC/C=C(\N)S   barrier 75.1 ± 0.5 kcal/mol; ΔE = 13.3 ± 0.5 kcal/mol
  C.SC1=CCC=N1   barrier 85.2 ± 2.1 kcal/mol; ΔE = 13.5 ± 0.5 kcal/mol  (loss of methane)
O=C1[BH2-][S+]=C1C1(Cl)OCO1
  O=C1BSC1C1(Cl)OCO1   barrier 31.6 ± 0.7 kcal/mol; ΔE = -31.6 ± 0.7 kcal/mol  (hydrogen shift)
  O=C1[BH2-][S+]2C3(Cl)OCOC123   barrier 31.7 ± 0.7 kcal/mol; ΔE = -15.1 ± 0.7 kcal/mol
  OC1=C(C2(Cl)OCO2)SB1   barrier 80.8 ± 2.1 kcal/mol; ΔE = -18.1 ± 0.8 kcal/mol  ([1,3] hydrogen shift)
CN=C=C(Cl)C#CON
  CN=C=C(Cl)C(N)=C=O   barrier 12.4 ± 2.1 kcal/mol; ΔE = -65.4 ± 0.6 kcal/mol  ([1,3] shift of a group)
CCC[C@@H](C)[C@](C)(F)CN
  C=C(CN)C(C)CCC.F   barrier 61.0 ± 0.7 kcal/mol; ΔE = 18.3 ± 0.7 kcal/mol  (loss of hydrogen fluoride)